Substitution at oxygen: 7 computed examples (gas phase, no zero-point energy; reactants and products apart; closed-shell steps only; ±3 kJ/mol)

barrier, reaction energy in kJ/mol
O=[N+]([O-])C1CO1.P | O=NC1CO1.O=[PH3] | 227 | -81
C#[N+][O-].O=CC1CO1 | C#N.O=CC1C[O+]1[O-] | 271 | 221
C#[N+][O-].COCC1CO1 | C#N.C[O+]([O-])CC1CO1 | 264 | 191
CN(C)C.O=[N+]([O-])C1CO1 | C[N+](C)(C)[O-].O=NC1CO1 | 256 | 154
C#[N+][O-].C1CC(C2CO2)C1 | C#N.[O-][O+]1CC1C1CCC1 | 268 | 204
C#[N+][O-].N#CCC1CO1 | C#N.[O-][N+]#CCC1CO1 | 278 | 10
C=[N+](C)[O-].OCC1CO1 | C=NC.[O-][OH+]CC1CO1 | 320 | 297